Lowest calculated barriers found (gas phase, electronic energies; products apart; closed-shell steps only)

reaction, reaction energy, barrier (kcal/mol)
CC1=CC[C@]2(C[C@H]2O)O1>>CC1=CCC(C)(C=O)O1  -22.5 ± 0.4  65.4 ± 2.0
CC1=CC[C@]2(C[C@H]2O)O1>>CC1=CC/C(=C(/C)O)O1  -15.5 ± 0.4  65.8 ± 2.0
CC1=CC[C@]2(C[C@H]2O)O1>>CC(=O)/C=C\[C@@H]1C[C@H]1O  -2.3 ± 0.4  77.4 ± 0.4
CC1=CC[C@]2(C[C@H]2O)O1>>CC1=CCC2(C=C2)O1.O  31.4 ± 0.4  79.5 ± 0.4